Loss of hydrogen: 6 computed examples (gas phase, no zero-point energy; products apart; closed-shell steps only; ±0.02 eV)

reaction energy, barrier in eV
- CC#CC1(CC)[BH2-][SH+]1 → CC#CC1(CC)BS1.[H][H]: 0.70, 1.24
- C[C@](Cl)(B[C@H]1CN1)CO → C[C@@]1(Cl)COB1[C@H]1CN1.[H][H]: -0.11, 1.68
- CC(C)([SiH3])CC=N → CC1(C)CC=N[SiH2]1.[H][H]: 0.11, 2.14
- CN(C=O)C(O)=C=N → CN(C=O)C(=O)C#N.[H][H]: -0.53, 2.49
- NC/C(N)=C/O → N=C(C=O)CN.[H][H]: 1.06, 3.27
- NC(N)=C(N)SCO → N=C(N)C(=N)SCO.[H][H]: 1.01, 3.33